Calculated reaction energies (gas phase, electronic energies; reactants and products apart; closed-shell steps only)

C#CC1C[C:3]1=[S:4].ON[CH2:2]C(Cl)=[CH2:1] → C#C[C@H]1C[C@H:3]1[S:4][CH2:1]/C(Cl)=[CH:2]\NO (addition): broken C2-H5; formed C1-S4, H5-C3; reaction energy -1.46 ± 0.04 eV

ON[CH2:2]C(Cl)=[CH2:1].S=C1CC1[C:4]#[CH:3] → ON/[CH:2]=C(\Cl)[CH2:1]/[CH:3]=[CH:4]/C1CC1=S (addition): broken C2-H5; formed C1-C3, H5-C4; reaction energy -1.81 ± 0.04 eV

ON[CH2:2]C(Cl)=[CH2:1].S=C1CC1[C:4]#[CH:3] → ON/[CH:2]=C(\Cl)[CH2:1][C:4](C1CC1=S)=[CH2:3] (addition): broken C2-H5; formed C1-C4, H5-C3; reaction energy -1.86 ± 0.04 eV

C#C[CH:3]1CC1=[S:4].ONC[C:2](Cl)=[CH2:1] → C#C[C:3]1=C([S:4][CH2:1][CH:2](Cl)CNO)C1 (addition): broken C3-H5; formed C1-S4, C2-H5; reaction energy -0.69 ± 0.04 eV

---

Br[C:3]1=[CH:4]NO1.CNO[CH2:1]C=[O:2] → CNO/[CH:1]=C/[O:2][C@@H:4]1NO[C@H:3]1Br (addition): broken C1-H5; formed O2-C4, H5-C3; reaction energy -0.64 ± 0.03 eV

Br[C:3]1=[CH:4]NO1.CNO[CH2:1]C=[O:2] → CNO/[CH:1]=C\[O:2][C@H:4]1NO[C@@H:3]1Br (addition): broken C1-H5; formed O2-C4, H5-C3; reaction energy -0.65 ± 0.03 eV

---

C=CCC1C[S:1][C:2]1(N)[NH2:3] → C=CCC(C[SH:1])[C:2](N)=[NH:3] (rearrangement): broken S1-C2, N3-H4; formed S1-H4; reaction energy -0.39 ± 0.03 eV

C=CC[CH:1]1[CH2:2][S:3][C:4]1(N)N → C=CC[CH:1]=[CH2:2].N[C:4](N)=[S:3] (retro-[2+2] cycloaddition): broken C1-C4, C2-S3; reaction energy 0.15 ± 0.03 eV

NC1([NH2:3])SCC1C[CH:2]=[CH2:1] → N[C@]12SC[C@H]1C[CH2:2][CH2:1][NH:3]2 (rearrangement): broken N3-H4; formed C1-N3, C2-H4; reaction energy -0.63 ± 0.03 eV

---

CO[SiH2]/[C:1]([PH2:2])=[CH:3]\F → CO[SiH2][C@@H:1]1[PH:2][C@@H:3]1F (rearrangement): broken P2-H4; formed C1-H4, P2-C3; reaction energy 0.10 ± 0.02 eV

CO[SiH2:1]/[C:2](=C\F)[PH2:3] → CO[SiH3:1].FC=[C:2]=[PH:3] (fragmentation): broken Si1-C2, P3-H4; formed Si1-H4; reaction energy 2.09 ± 0.02 eV

---

C/C=C1\C=[C:1]([SH:2])[O:3]BN1 → C/C=C(\C=[C:1]=[S:2])NB[OH:3] (rearrangement): broken C1-O3, S2-H4; formed O3-H4; reaction energy 0.74 ± 0.03 eV

C/C=C1/NBOC([SH:2])=[CH:1]1 → C/C=C1/NBOC(=[S:2])[CH2:1]1 ([1,3] hydrogen shift): broken S2-H3; formed C1-H3; reaction energy -0.10 ± 0.03 eV

C/[CH:1]=C1\C=C(S)OB[NH:2]1 → C[CH2:1]c1cc(=[SH+])o[bH-][n:2]1 ([1,3] hydrogen shift): broken N2-H3; formed C1-H3; reaction energy 0.26 ± 0.03 eV

SC1=C/[C:3](=[CH:2]\[CH3:1])NBO1 → SC1=C[C:3]2(NBO1)[CH2:1][CH2:2]2 (rearrangement): broken C1-H4; formed C1-C3, C2-H4; reaction energy 0.73 ± 0.03 eV

C/[CH:1]=C1\C=[C:2](S)OBN1 → C[C@H:1]1C2=C[C@:2]1(S)OBN2 (ring closure (ring of 4)): formed C1-C2; reaction energy 3.09 ± 0.03 eV

S[C:2]1=C/C(=C\[CH3:1])NBO1 → S[CH:2]1C=C(C=[CH2:1])NBO1 ([1,5] hydrogen shift): broken C1-H3; formed C2-H3; reaction energy 0.27 ± 0.03 eV

---

CO[CH2:4][CH:3](C)[CH:2]=C=[CH2:1] → C([CH3:1])#[CH:2].CO/[CH:4]=[CH:3]\C (fragmentation): broken C2-C3, C4-H5; formed C1-H5; reaction energy 0.93 ± 0.01 eV

COC[CH:3]([CH:2]=C=[CH2:1])[CH3:4] → C([CH3:1])#[CH:2].COC[CH:3]=[CH2:4] (fragmentation): broken C2-C3, C4-H5; formed C1-H5; reaction energy 1.13 ± 0.01 eV

C=[C:1]=C[CH:2](C)COC → C=[CH:1]/C=[C:2](/C)COC ([1,3] hydrogen shift): broken C2-H3; formed C1-H3; reaction energy -0.61 ± 0.01 eV

C=C=CC(C)[CH2:1][O:2][CH3:3] → C=C=CC(C)[CH:1]=[O:2].[CH4:3] (loss of methane): broken C1-H4, O2-C3; formed C3-H4; reaction energy -0.04 ± 0.01 eV

COCC([CH:3]=[C:2]=[CH2:1])[CH3:4] → COCC([C:3]#[CH:2])[CH2:4][CH3:1] (rearrangement): broken C1-C2, C3-H5, C4-H6; formed C1-C4, C1-H6, C2-H5; reaction energy 0.04 ± 0.01 eV

---

CC(C[SH:3])/[C:1](C)=[CH:2]/N → C[C@H]1C[S:3][C@H:2](N)[C@H:1]1C (rearrangement): broken S3-H4; formed C1-H4, C2-S3; reaction energy -0.70 ± 0.02 eV

C/C(=[CH:1]\N)[CH:2](C)[CH2:3][SH:4] → C/C([CH2:1]N)=[CH:2]\C.[CH2:3]=[S:4] (fragmentation): broken C2-C3, S4-H5; formed C1-H5; reaction energy 1.38 ± 0.02 eV

CC(CS)/[C:1](C)=C/[NH2:2] → C[C@@H](CS)[C@@H:1](C)C=[NH:2] ([1,3] hydrogen shift): broken N2-H3; formed C1-H3; reaction energy 0.00 ± 0.02 eV

C/C(=C\N)[CH:1](C)[CH2:2][SH:3] → C/C(=C\N)[C:1](C)=[CH2:2].[SH2:3] (loss of hydrogen sulfide): broken C1-H4, C2-S3; formed S3-H4; reaction energy 0.65 ± 0.02 eV

C/C(=C\N)[CH:1](C)[CH2:2][SH:3] → C/C(=C\N)[CH2:1]C.[CH2:2]=[S:3] (fragmentation): broken C1-C2, S3-H4; formed C1-H4; reaction energy 1.20 ± 0.02 eV

---

CO/C(=C(\C)N=[O:2])[NH2:1] → COC(/C(C)=N\[OH:2])=[NH:1] ([1,5] hydrogen shift): broken N1-H3; formed O2-H3; reaction energy -0.62 ± 0.03 eV

CO/[C:1](N)=C(\C)N=[O:2] → CO[C:1]1(N)C(C)=N[O:2]1 (ring closure (ring of 4)): formed C1-O2; reaction energy -0.01 ± 0.02 eV

C/C(N=O)=C(\[O:1]C)[NH2:2] → C/C(=N\[O-])C([OH+:1]C)=[NH:2] ([1,3] hydrogen shift): broken N2-H3; formed O1-H3; reaction energy 2.30 ± 0.03 eV